Computed activation energies (gas phase, electronic energies; closed-shell steps only)

{"reactant": "CC1=C(CO)CC(=N)C1C", "reactions_kcal_mol": [{"product": "C=C1CC(=N)C(C)C1=C.O", "barrier": 67.4, "error": 0.7, "type": "loss of water"}, {"product": "CC1=C(CO)[C@H]2N[C@H]2[C@@H]1C", "barrier": 73.0, "error": 2.1}, {"product": "C=C1CC(=N)C(C)=C1C.O", "barrier": 79.4, "error": 0.7, "type": "loss of water"}, {"product": "C=O.CC1=CCC(=N)C1C", "barrier": 84.4, "error": 2.1, "type": "loss of formaldehyde"}, {"product": "C/C(CO)=C(/C)C(C)C#N", "barrier": 95.2, "error": 0.7}]}